Retro-[2+2] cycloaddition, calculated barrier (electronic energies, gas phase; closed-shell steps only)

(barrier; kcal/mol)
CC[C@H]1C(=O)[C@@](C)(Br)[C@@H]1C → C/C=C(\C)Br.CCC=C=O: 56.9 ± 0.7
CC[C@]1(C)C[C@@H](Cl)O1 → C=CCl.CCC(C)=O: 69.2 ± 0.6
CC(C)C1(Cl)CCO1 → C=C(Cl)C(C)C.C=O: 63.7 ± 2.1
CP1CC(=O)C1(O)S → C/P=C(/O)S.C=C=O: 52.5 ± 0.6
C#CCC1(C(C)C)CCC1 → C#CCC(=C)C(C)C.C=C: 67.0 ± 2.0
CCC1CC(C)(C)S1 → C=CCC.CC(C)=S: 58.9 ± 2.1
CP1C=NC1(C)SOO → C#N.C/P=C(\C)SOO: 49.1 ± 2.1
C/N=C1\SN(O)P1C → C/P=N/O.CN=C=S: 38.6 ± 2.1
O=C1CCC1(O)CO → C=C.O=C=C(O)CO: 56.3 ± 0.4
CN(C)C1=NNC1=O → CN(C)C#N.N=C=O: 35.1 ± 0.6
C[SiH](C)C1SCC1=O → C=C=O.C[SiH](C)C=S: 56.0 ± 0.6
CCC[C@]1(CC)C[C@@H](O)S1 → C=C(CC)CCC.OC=S: 49.8 ± 2.1